Calculated reactions, lowest barriers found (electronic energies, gas phase; reactants and products apart; closed-shell steps only)

From C[C@@]1(F)OC=C(N)[C@H]1O
→ Cc1occ(N)c1O.F: activation energy 2.22 ± 0.03 eV, ΔE = 0.22 ± 0.03 eV  (loss of hydrogen fluoride)
→ C=C1OC=C(N)C1O.F: activation energy 2.43 ± 0.03 eV, ΔE = 0.90 ± 0.03 eV  (loss of hydrogen fluoride)
→ C[C@@]1(F)OC[C@@]2(N)O[C@H]21: activation energy 2.52 ± 0.03 eV, ΔE = 0.31 ± 0.03 eV
→ C[C@]1(F)[C@H](O)[C@@]1(N)C=O: activation energy 2.63 ± 0.09 eV, ΔE = 0.71 ± 0.03 eV  ([1,3] shift of a group)
→ C[C@@]1(F)O[C@H]2O[C@@H]1[C@H]2N: activation energy 3.06 ± 0.03 eV, ΔE = 0.76 ± 0.03 eV
→ C=C(F)C(O)/C(N)=C\O: activation energy 3.17 ± 0.03 eV, ΔE = 0.91 ± 0.03 eV
→ C=C(F)[C@H](O)[C@@H](N)C=O: activation energy 3.46 ± 0.03 eV, ΔE = 0.61 ± 0.03 eV
→ CC(F)/C(O)=C(/N)C=O: activation energy 3.64 ± 0.03 eV, ΔE = -0.06 ± 0.03 eV


From CC(N)(F)C=N.CSC(N)O
→ CS[C@@H](N)O[C@@H](N)[C@](C)(N)F: activation energy 1.40 ± 0.03 eV, ΔE = -0.71 ± 0.03 eV  (addition)


From CCC(C)(C)OCBr
→ Br.C=C(C)CC.C=O: activation energy 2.03 ± 0.03 eV, ΔE = 1.47 ± 0.03 eV
→ CC=C(C)C.OCBr: activation energy 2.52 ± 0.02 eV, ΔE = 0.72 ± 0.02 eV
→ C=C(C)CC.OCBr: activation energy 2.63 ± 0.02 eV, ΔE = 0.76 ± 0.02 eV
→ C=C.CBr.CC(C)=O: activation energy 4.36 ± 0.02 eV, ΔE = 1.20 ± 0.02 eV
→ Br.CC1(C)CCCO1: activation energy 4.78 ± 0.03 eV, ΔE = 0.10 ± 0.03 eV  (loss of hydrogen bromide)


From COC(S)=C=O.O=C(O)CCO
→ COC(=S)C(=O)C(O)(O)CCO: activation energy 1.24 ± 0.04 eV, ΔE = -1.00 ± 0.04 eV  (addition)
→ COC(S)C(=O)OCCC(=O)O: activation energy 1.59 ± 0.04 eV, ΔE = -1.82 ± 0.04 eV  (addition)
→ COC(=C=O)SC(=O)CCO.O: activation energy 1.77 ± 0.04 eV, ΔE = 0.19 ± 0.04 eV
→ COC(=S)C(=O)OC(O)CCO: activation energy 1.99 ± 0.09 eV, ΔE = -1.07 ± 0.04 eV  (addition)


From CC[C@@H](C)[C@@](C)(NC)OC
→ C=O.CC[C@@H](C)[C@@H](C)NC: activation energy 3.88 ± 0.09 eV, ΔE = 0.75 ± 0.03 eV  (loss of formaldehyde)
→ C.C/C=C/C(C)(NC)OC: activation energy 4.13 ± 0.09 eV, ΔE = 0.91 ± 0.03 eV  (loss of methane)


From CN1CC1=O.Cc1o[nH][nH]sc1F
→ C=C1ONNS[C@@]1(F)[C@]1(O)CN1C: activation energy 1.15 ± 0.04 eV, ΔE = -1.02 ± 0.04 eV  (addition)


From C=C1C=CSCSN1[SiH3]
→ CC(/C=C\SC=S)=N\[SiH3]: activation energy 1.90 ± 0.03 eV, ΔE = 0.02 ± 0.03 eV
→ CC1=[N+]([SiH2-])SCSC=C1: activation energy 2.02 ± 0.03 eV, ΔE = 1.08 ± 0.03 eV  ([1,4] hydrogen shift)
→ [SiH3]N1SCC/C1=C\C=S: activation energy 2.57 ± 0.09 eV, ΔE = -0.40 ± 0.03 eV  ([1,5] shift of a group)


From F/C=N/C1=CONC=C1
→ N=C/C=C(C=O)/N=C/F: activation energy 0.41 ± 0.03 eV, ΔE = -1.66 ± 0.03 eV  (ring opening)